Substituent effects on [R]C1CO1 with acetaldehyde enolate, calculated (electronic energies, gas phase; relative to the pair in contact; lowest routes found; from a machine-learned potential)

R = 2-thienyl: C=C[O-].c1csc(C2CO2)c1 → C=COCC([O-])c1cccs1

barrier, eV
C1CO1.C=C[O-] → C=COCC[O-]: 0.59 ± 0.01
C=C[O-].CP(C)C1CO1 → C=COCC([O-])P(C)C: 0.60 ± 0.03
C=C[O-].N#Cc1ccc(C2CO2)cc1 → C=COCC([O-])c1ccc(C#N)cc1: 0.59 ± 0.04
C=C[O-].c1csc(C2CO2)c1 → C=COCC([O-])c1cccs1: 0.62 ± 0.03
C=C[O-].CC(=O)C1CO1 → C=COCC([O-])C(C)=O: 0.75 ± 0.02
C=C[O-].CC1CO1 → C=COCC(C)[O-]: 0.61 ± 0.01